Isomers by computed energy, eV (electronic energies, gas phase; best shapes found; ±0.02 eV)

CC1=N[C@@H](N)[C@@H](C)C1 < CC/C=C(C)\N=C\N < CC(=N)CC(C)C=N ≈ CCC/C(C)=N\C=N < C=CCC(C)/N=C/N
0.00, 0.54, 0.64, 0.64, 0.74

CC(C/C(Cl)=C/Cl)C(N)=O < C[C@H](C(N)=O)[C@@]1(Cl)C[C@@H]1Cl < CCC(=N)O[C@@]1(Cl)C[C@@H]1Cl < C/C=C(/N)O[C@@]1(Cl)C[C@@H]1Cl
0.00, 0.39, 1.47, 1.98

CC#CCC(=N)N < CC=C=CNC=N < CC#CC(=N)CN < CC#C[C@@H]1N[C@@H]1N
0.00, 0.43, 0.48, 1.24

C/C=C\N(C)C=O < C=CC(C=O)NC < C=NC(O)/C=C\C < C=C[C@@H]1[C@@H](O)N1C
0.00, 0.79, 0.91, 1.51

O=CC/N=C/c1cccs1 < O=C[C@@H]1N[C@H]1c1cccs1 < [O-]/C=C\[NH+]=C\c1cccs1 < [O-]/C=C/[NH+]=C\c1cccs1
0.00, 0.39, 0.41, 0.60

N#CC(N)C=O < N=C=CNC=O < N#C[C@@H]1N[C@@H]1O < N#C[CH-]/[NH+]=C\O
0.00, 0.50, 0.69, 1.16